Lowest calculated barriers found (gas phase, electronic energies; reactants and products apart; ±2 kJ/mol)

{
 "reactant": "Br.C=CC(=O)CC(=O)O",
 "reactions_kj_mol": [
  {
   "product": "C=CC(O)(Br)CC(=O)O",
   "barrier": 83,
   "reaction_energy": -50,
   "type": "addition"
  },
  {
   "product": "O=C(O)CC(=O)CCBr",
   "barrier": 155,
   "reaction_energy": -82,
   "type": "addition"
  },
  {
   "product": "CC(Br)C(=O)CC(=O)O",
   "barrier": 164,
   "reaction_energy": -89,
   "type": "addition"
  }
 ]
}

{
 "reactant": "Br.C=CC(=O)COC(C)=O",
 "reactions_kj_mol": [
  {
   "product": "C=CC(=O)COC(C)(O)Br",
   "barrier": 94,
   "reaction_energy": 24,
   "type": "addition"
  },
  {
   "product": "CC(=O)OCC(=O)CCBr",
   "barrier": 162,
   "reaction_energy": -82,
   "type": "addition"
  },
  {
   "product": "C.C=CC(=O)COC(=O)Br",
   "barrier": 309,
   "reaction_energy": 27
  }
 ]
}

{
 "reactant": "Br.C=CC(=O)C[Si](C)(C)C",
 "reactions_kj_mol": [
  {
   "product": "C=CC(O)(Br)C[Si](C)(C)C",
   "barrier": 74,
   "reaction_energy": -20,
   "type": "addition"
  },
  {
   "product": "C.C=CC(=O)C[Si](C)(C)Br",
   "barrier": 134,
   "reaction_energy": -116
  },
  {
   "product": "C[Si](C)(C)CC(=O)CCBr",
   "barrier": 155,
   "reaction_energy": -84,
   "type": "addition"
  },
  {
   "product": "C=CC(=O)Br.C[Si](C)(C)C",
   "barrier": 223,
   "reaction_energy": 3
  }
 ]
}

{
 "reactant": "Br.CC(=O)/C=C/Cl",
 "reactions_kj_mol": [
  {
   "product": "CC(O)(Br)/C=C/Cl",
   "barrier": 74,
   "reaction_energy": -27,
   "type": "addition"
  },
  {
   "product": "CC(=O)CC(Cl)Br",
   "barrier": 153,
   "reaction_energy": -72,
   "type": "addition"
  },
  {
   "product": "CC(=O)C(Br)CCl",
   "barrier": 183,
   "reaction_energy": -80,
   "type": "addition"
  }
 ]
}

{
 "reactant": "CC(=O)/C=C\\Br.Cl",
 "reactions_kj_mol": [
  {
   "product": "C/C(O)=C/C(Cl)Br",
   "barrier": 69,
   "reaction_energy": -39,
   "type": "addition"
  },
  {
   "product": "CC(O)(Cl)/C=C\\Br",
   "barrier": 100,
   "reaction_energy": -29,
   "type": "addition"
  },
  {
   "product": "CC(=O)CC(Cl)Br",
   "barrier": 181,
   "reaction_energy": -77,
   "type": "addition"
  },
  {
   "product": "CC(=O)C(Cl)CBr",
   "barrier": 193,
   "reaction_energy": -80,
   "type": "addition"
  }
 ]
}

{
 "reactant": "CC(=O)/C=C/CO.Cl",
 "reactions_kj_mol": [
  {
   "product": "C/C(O)=C/C(Cl)CO",
   "barrier": 22,
   "reaction_energy": -43,
   "type": "addition"
  },
  {
   "product": "CC(O)(Cl)/C=C/CO",
   "barrier": 94,
   "reaction_energy": -24,
   "type": "addition"
  },
  {
   "product": "CC(=O)CC(Cl)CO",
   "barrier": 140,
   "reaction_energy": -85,
   "type": "addition"
  },
  {
   "product": "CC(=O)C(Cl)CCO",
   "barrier": 173,
   "reaction_energy": -72,
   "type": "addition"
  }
 ]
}